Calculated reaction energies (gas phase, no zero-point energy; products apart; closed-shell steps only; ±0.5 kcal/mol)

Reactions of C=C(N)CN=C=O

| product | reaction energy (kcal/mol) | kind |
|---|---|---|
| NC1C=NC(=O)C1 | -1.1 |  |
| C=C(N)COC#N | +25.5 | [3,3] sigmatropic shift |
| C=C1CN=C(O)N1 | -1.2 |  |
| NC1=CNC(=O)C1 | -9.6 |  |
| N=C1CC1.N=C=O | +36.1 | loss of isocyanic acid |
| C=C1CNC(=O)N1 | -17.6 |  |
| N=C1CNC(=O)C1 | -13.4 |  |

Reactions of CC1CN(C)OC1(C)C

| product | reaction energy (kcal/mol) | kind |
|---|---|---|
| C=NCC(C)C(C)(C)O | -22.9 |  |
| C=C(C)C(C)CN(C)O | +14.9 |  |

Reactions of C[C@H](C1=NC1)[C@@](C)(N)N(C)C

| product | reaction energy (kcal/mol) | kind |
|---|---|---|
| CC(=N)C(C)C1=NC1.CNC | +14.1 | loss of dimethylamine |
| C=C(C(C)C1=NC1)N(C)C.N | +13.4 | loss of ammonia |
| [C-]#[N+]C[C@@H](C)[C@@](C)(N)N(C)C | -16.1 |  |